Calculated reactions, lowest barriers found (electronic energies, gas phase; relative to separate molecules; ±0.8 kcal/mol)

# C=C=CNCN.C=CCNCS
1. C=C(/C=N\CN)C(C)CNCS; ΔE -37.4 kcal/mol; barrier 35.3 kcal/mol  (addition)


# C=CC(O)(Cl)Br.O=CC1OC1=O
1. C=C[C@](Cl)(Br)O[C@@H](O)[C@@H]1OC1=O; ΔE -10.4 kcal/mol; barrier 38.1 kcal/mol  (addition)